Loss of ethylene, calculated barrier and reaction energy (gas phase, electronic energies; products apart; closed-shell steps only; from a machine-learned potential)

barrier, reaction energy in kcal/mol
CCOC(C)CC(C)C → C=C.CC(C)CC(C)O: 72.1 ± 0.4, 17.3 ± 0.4
CCC1N=CC/C1=C/Br → Br/C=C1\C=NCC1.C=C: 58.6 ± 0.6, 27.3 ± 0.6
CCO/C=C/F → C=C.O=CCF: 49.4 ± 0.5, 9.3 ± 0.5
C=C(CC)N(O)CC → C=C.CC/C(C)=N/O: 51.1 ± 0.6, 7.3 ± 0.6
CCC(CSC)(N=O)NC → C=C.CN/C(CSC)=N\O: 40.6 ± 0.7, 4.2 ± 0.7
CCC1(C)N=CCN1 → C=C.CC1=NCCN1: 59.5 ± 0.6, 19.8 ± 0.6
CCC1N=CC/C1=C/Br → BrCC1=CN=CC1.C=C: 59.7 ± 0.6, 23.9 ± 0.7
C=CC(O)C#CSCC → C=C.C=CC(O)C=C=S: 41.7 ± 0.6, 13.5 ± 0.6
CCCOC(SCO)N(C)C → C=C.COC(SCO)N(C)C: 91.2 ± 0.8, 28.6 ± 0.8
CCN(C)C(N)(CC)C(=O)F → C=C.CCN(C)/C(N)=C(/O)F: 71.8 ± 0.8, 47.9 ± 0.8